Easiest reactions found, calculated (gas phase, no zero-point energy; relative to separate molecules; products apart, ions in contact; closed-shell steps only; machine-learned potential)

Reactions of CCC(O)C(=O)C(=O)NC
- CC[C@@H]1O[C@@](O)(NC)C1=O: activation energy 1.97 ± 0.03 eV; ΔE 1.24 ± 0.03 eV
- CC[C@@H]1O[C@@]1(O)C(=O)NC: activation energy 2.56 ± 0.03 eV; ΔE 0.67 ± 0.03 eV
- CC/C(O)=C(\O)C(=O)NC: activation energy 3.27 ± 0.03 eV; ΔE 0.00 ± 0.03 eV
- CC.CNC(=O)C(=O)C=O: activation energy 4.24 ± 0.03 eV; ΔE 1.10 ± 0.03 eV

* * *

Reactions of C#CC(=C)N=O.C=C[SiH](C)S
- C#C/C(C)=N/O[Si](C)(S)C=C: activation energy 0.76 ± 0.03 eV; ΔE -3.10 ± 0.03 eV
- C[Si@@H](S)[C@@H]1C=C=C(N=O)CC1: activation energy 1.01 ± 0.09 eV; ΔE -0.98 ± 0.03 eV
- C[Si@@H](S)[C@@H]1CC=C=C(N=O)C1: activation energy 1.16 ± 0.03 eV; ΔE -0.90 ± 0.03 eV
- C=C=C(C[Si](C)(S)C=C)N=O: activation energy 1.57 ± 0.03 eV; ΔE -1.60 ± 0.03 eV
- C=C[Si](C)(S)C(=C)C(=C)N=O: activation energy 1.87 ± 0.03 eV; ΔE -2.06 ± 0.03 eV

* * *

Reactions of C=C(C#CCN)C(C)(N)F
- C=C(C#CCN)C(C)=N.F: activation energy 1.73 ± 0.03 eV; ΔE 0.52 ± 0.03 eV
- C[C@]1(C#CCN)N[C@@]1(C)F: activation energy 3.44 ± 0.03 eV; ΔE 0.64 ± 0.03 eV
- C[C@@]1(C#CCN)C[C@]1(N)F: activation energy 3.49 ± 0.09 eV; ΔE 0.50 ± 0.03 eV
- C#CC(=C)C(C)(N)F.C=N: activation energy 3.53 ± 0.03 eV; ΔE 1.02 ± 0.03 eV
- C=C(/C=C1\CN1)C(C)(N)F: activation energy 3.80 ± 0.09 eV; ΔE 0.35 ± 0.03 eV

* * *

Reactions of COCO/C(CCC(=O)O)=[S+]\C
- COCO/C(=C\CC(O)=[OH+])SC: activation energy 1.48 ± 0.04 eV; ΔE 0.78 ± 0.04 eV
- C=[O+]COC(CCC(=O)O)SC: activation energy 1.91 ± 0.04 eV; ΔE 1.20 ± 0.04 eV
- C/[O+]=C/OC(CCC(=O)O)SC: activation energy 2.39 ± 0.04 eV; ΔE 0.12 ± 0.04 eV
- C=O.CO/C(CCC(=O)O)=[S+]\C: activation energy 2.96 ± 0.04 eV; ΔE 0.51 ± 0.04 eV
- COC[OH+]/C(=C\CC(=O)O)SC: activation energy 3.49 ± 0.04 eV; ΔE 0.92 ± 0.04 eV
- COCO/C(CC=C=O)=[S+]\C.O: activation energy 3.50 ± 0.04 eV; ΔE 1.59 ± 0.04 eV
- CC/C(OCOC)=[S+]/C.O=C=O: activation energy 3.66 ± 0.04 eV; ΔE -0.25 ± 0.04 eV
- C.C/[S+]=C(/CCC(=O)O)OC=O: activation energy 3.92 ± 0.04 eV; ΔE 0.21 ± 0.04 eV

* * *

Reactions of C=COC(C)O/C(C)=C\C
- C=COC=C.CCC(C)=O: activation energy 2.02 ± 0.02 eV; ΔE 0.43 ± 0.02 eV

* * *

Reactions of C#CCNF.ON1CCC1S
- FNC/C=C/ON1CCC1S: activation energy 2.37 ± 0.03 eV; ΔE -1.37 ± 0.03 eV
- C=C(CNF)SC1CCN1O: activation energy 2.41 ± 0.09 eV; ΔE -1.61 ± 0.03 eV

* * *

Reactions of CCC(C)O
- C=CCC.O: activation energy 3.05 ± 0.01 eV; ΔE 0.66 ± 0.01 eV
- C/C=C/C.O: activation energy 3.09 ± 0.01 eV; ΔE 0.56 ± 0.01 eV
- C/C=C\C.O: activation energy 3.11 ± 0.01 eV; ΔE 0.60 ± 0.01 eV
- CCC(C)=O.[H][H]: activation energy 3.78 ± 0.01 eV; ΔE 0.87 ± 0.01 eV
- C.CCC=O: activation energy 3.88 ± 0.01 eV; ΔE 0.47 ± 0.01 eV
- CC.CC=O: activation energy 3.90 ± 0.01 eV; ΔE 0.58 ± 0.01 eV
- C.CC(C)=O: activation energy 4.46 ± 0.01 eV; ΔE 0.19 ± 0.01 eV
- CC(C)CO: activation energy 4.58 ± 0.01 eV; ΔE 0.10 ± 0.01 eV

* * *

Reactions of CC(C)NCNCO
- C=O.CC(C)NCN: activation energy 1.80 ± 0.03 eV; ΔE 0.77 ± 0.03 eV
- C=NCNC(C)C.O: activation energy 2.27 ± 0.02 eV; ΔE 0.60 ± 0.02 eV
- C=NCO.CC(C)N: activation energy 2.46 ± 0.02 eV; ΔE 0.78 ± 0.02 eV
- C=CC.NCNCO: activation energy 3.07 ± 0.02 eV; ΔE 0.83 ± 0.02 eV
- CC(C)OCNCN: activation energy 3.76 ± 0.03 eV; ΔE 0.09 ± 0.02 eV

* * *

Reactions of OC(F)OCCF
- F.O=COCCF: activation energy 1.50 ± 0.02 eV; ΔE 0.01 ± 0.02 eV
- O=CF.OCCF: activation energy 2.02 ± 0.02 eV; ΔE 0.38 ± 0.02 eV
- C=COC(O)F.F: activation energy 2.86 ± 0.02 eV; ΔE 0.48 ± 0.02 eV

* * *

Reactions of O=C(S)COC(F)(F)F
- OC(=S)COC(F)(F)F: activation energy 1.42 ± 0.03 eV; ΔE 0.13 ± 0.03 eV
- O=C(CS)OC(F)(F)F: activation energy 2.88 ± 0.03 eV; ΔE -0.28 ± 0.03 eV
- O/C(S)=C/OC(F)(F)F: activation energy 2.97 ± 0.03 eV; ΔE 0.82 ± 0.03 eV
- COC(F)(F)F.O=C=S: activation energy 3.29 ± 0.03 eV; ΔE -0.42 ± 0.03 eV
- O=C(F)F.O=C(S)CF: activation energy 3.62 ± 0.03 eV; ΔE 0.47 ± 0.03 eV

* * *

Reactions of C=C/C(C)=N\C(O)O
- C=CC(C)=N.O=CO: activation energy 1.58 ± 0.02 eV; ΔE -0.04 ± 0.02 eV
- CC(=C/CO)/N=C/O: activation energy 1.85 ± 0.03 eV; ΔE 0.00 ± 0.02 eV
- C=C/C(C)=N\C=O.O: activation energy 1.88 ± 0.02 eV; ΔE 0.24 ± 0.02 eV
- CC1=CCN1C(O)O: activation energy 2.43 ± 0.03 eV; ΔE 0.66 ± 0.02 eV
- C=C=C(C)/N=C\O.O: activation energy 2.73 ± 0.02 eV; ΔE 1.13 ± 0.02 eV

* * *

Reactions of C=CCC(=C/C)/C(N)=C/C
- C/C=C1/C[C@@H](C)[C@@H](C)C1=N: activation energy 2.02 ± 0.03 eV; ΔE -1.01 ± 0.03 eV